Isomers, calculated energies in kJ/mol (gas phase, no zero-point energy; best shapes found; ±2 kJ/mol)

| isomer | energy |
|---|---|
| C=C(CNC)NC | 0 |
| C/N=C(/C)CNC | 6 |
| [CH-]=C(CNC)[NH2+]C | 301 |